[1,3] hydrogen shift: 25 computed examples (electronic energies, gas phase; closed-shell steps only)

(reaction energy; kJ/mol)
COc1ccc(NC(=S)Nc2ccco2)cc1 | COc1ccc(/N=C(\[S-])[NH2+]c2ccco2)cc1 | +130 ± 5
O=CNC(=S)NCF | O/C=N/C(=S)NCF | +57 ± 2
CNC(=S)NCC(=O)O | C/N=C(/S)NCC(=O)O | +83 ± 3
C=C(C)NC(=S)NOC(C)=O | C=C(C)N/C(S)=N\OC(C)=O | +43 ± 3
C=CCNC(=S)NC(=C)C | C=CC/N=C(\[S-])[NH2+]C(=C)C | +125 ± 3
COCNC(=S)NO | COC/N=C(/S)NO | +65 ± 2
FNC(=S)N[SiH3] | FN/C(S)=N\[SiH3] | +66 ± 2
NC(=S)NCO | N/C(S)=N\CO | +67 ± 2
C[Si](C)(C)NC(=S)NC(F)F | C[Si](C)(C)N/C(S)=N\C(F)F | +54 ± 3
S=C(NCCl)NC1CC1 | S/C(=N/C1CC1)NCCl | +71 ± 3
NC(=S)NC1CO1 | N=C(S)NC1CO1 | +62 ± 2
Cc1ccc(NC(=S)NCl)cc1 | Cc1ccc([NH2+]/C([S-])=N/Cl)cc1 | +87 ± 4
CCNC(N)=S | CC/N=C(/[NH3+])[S-] | +119 ± 2
CC(=O)CNC(N)=S | CC(=O)CNC(=N)S | +70 ± 2
CC(=O)CNC(N)=S | CC(=O)C/N=C(/[NH3+])[S-] | +128 ± 2
CS(=O)NC(N)=S | C[S+](O)/N=C(/N)[S-] | +28 ± 2
O=CNC(=S)Nc1ccncc1 | O=C[NH2+]/C([S-])=N/c1ccncc1 | +182 ± 4
COC(=O)NC(=S)NC(C)C | CO/C(O)=N\C(=S)NC(C)C | +111 ± 3
[SiH3]C1=CC(=S)C1 | [SiH3]C1=CC(S)=C1 | +159 ± 2
NC(=S)Nc1ccco1 | NC(=S)/N=C1/CC=CO1 | +42 ± 3
NC(=S)Nc1ccncc1 | NC(=S)/N=C1\C=CN=CC1 | +120 ± 3
FC(F)NC(=S)N[SiH3] | FC(F)/N=C(/S)N[SiH3] | +60 ± 2
COc1ccc(NC(N)=S)cc1 | COc1ccc([NH2+]C(=N)[S-])cc1 | +125 ± 4
CONC(=S)NO | CO/N=C(/S)NO | +42 ± 2
C[Si](C)(C)NC(=S)NC1CC1 | C[Si](C)(C)/N=C(/S)NC1CC1 | +77 ± 3